Hydrogen shift, calculated reaction energy and barrier (gas phase, no zero-point energy; closed-shell steps only; ±0.02 eV)

(reaction energy, barrier; eV)
- CC1C2CN(C2)N1C → CC1C2[CH-]N(C2)[NH+]1C: 2.73, 2.90
- CB1NNC1([SiH3])C#CCl → C[BH-]1[NH+]=NC1([SiH3])C#CCl: 0.97, 3.05
- OC1CNCSC1 → O[C-]1C[NH2+]CSC1: 3.32, 3.44
- C=C1NCCN1CN → C=C1[N-]CC[NH+]1CN: 1.68, 3.17
- OC1CSC=C1F → OC1=C(F)[CH-][SH+]C1: 2.42, 2.68
- CCN1N=CCC1C=O → CC[NH+]1[N-]C=CC1C=O: 1.34, 2.57